Calculated relative energies of isomers, eV (gas phase, electronic energies; best shapes found; ±0.02 eV)

isomer,energy
CCC(CF)=C(CCl)CCl,0.00
C=C(CCl)C(Cl)(CC)CF,0.01
CC[C@@]1(Cl)C[C@]1(CF)CCl,0.19

---

isomer,energy
C[C@@H]1CBN(C)[C@@]1(C)O,0.00
BN1CC[C@@H](C)[C@@]1(C)O,0.35
CN1BC(C)(C)C1(C)O,0.99
BN(C)C(C)(O)C(=C)C,1.29
BN(C)C1(C)OC1(C)C,1.49
BN(C)/C(C)=C(/C)CO,1.53

---

isomer,energy
C=CC1OP1F,0.00
O=C=CCPF,0.38
C=CC(=O)PF,0.42
C=C/C(O)=P\F,0.51
CC1C(=O)P1F,0.79
C=C=C(O)PF,1.36
FPC1=CCO1,1.59
FC/C=C1/OP1,1.91

---

isomer,energy
N/C=[B-]1/C=[NH+]CN1,0.00
N/C=[B-]1/C=NC[NH2+]1,0.39
C=[NH+]/[B-](C=N)=C\N,0.48
[NH3+]/C=[B-]1/C=NCN1,0.57

---

isomer,energy
C[C@@H](O)[C@@H]1C=CCN1,0.00
C=CCC(=N)C(C)O,0.13
C[C@H]1O[C@@H]2CCN[C@H]12,0.30

---

isomer,energy
CC(Cl)(C=C=O)C(C)(C)SN,0.00
CC(O)=C=C(Cl)C(C)(C)SN,0.69
CC1(Cl)/C(=C\O)S(=N)C1(C)C,1.17
CC(Cl)(C#CO)C(C)(C)SN,1.34